Computed reactant, transition state and product (gas phase, electronic energies; ±3 kJ/mol)

O=C1N=CCOC(Cl)(CF)O1 → O=C(Cl)/N=C\COC(=O)CF

Reactant (Å):
O 1.470 1.779 -1.839
C 0.765 1.504 -0.926
N 0.929 2.041 0.361
C 1.007 1.296 1.386
C 0.855 -0.203 1.400
O -0.369 -0.595 0.787
C -0.452 -0.527 -0.580
Cl 0.834 -1.537 -1.346
C -1.816 -1.049 -0.990
F -1.964 -2.353 -0.602
O -0.395 0.760 -1.114
H 1.168 1.795 2.338
H 1.702 -0.686 0.908
H 0.788 -0.567 2.421
H -2.569 -0.441 -0.492
H -1.910 -0.976 -2.071

Transition state (Å), 132 kJ/mol above it:
O 0.913 2.031 -2.029
C 0.828 1.538 -0.985
N 1.407 1.817 0.231
C 1.267 1.100 1.268
C 0.674 -0.256 1.510
O -0.500 -0.705 0.837
C -0.853 -0.255 -0.327
Cl 1.412 -0.847 -1.344
C -1.829 -1.118 -1.074
F -2.019 -2.321 -0.464
O -0.742 0.934 -0.725
H 1.779 1.481 2.150
H 1.465 -0.961 1.230
H 0.440 -0.357 2.566
H -2.777 -0.581 -1.129
H -1.419 -1.259 -2.072

Product (Å), at -61 kJ/mol:
O 0.714 0.677 -2.047
C 1.529 0.372 -1.239
N 1.911 1.111 -0.131
C 1.483 0.933 1.046
C 0.523 -0.114 1.536
O -0.221 -0.719 0.490
C -1.258 0.025 0.057
Cl 2.578 -1.034 -1.443
C -2.003 -0.611 -1.088
F -1.693 -1.936 -1.246
O -1.548 1.099 0.507
H 1.880 1.592 1.815
H 1.089 -0.918 2.005
H -0.142 0.335 2.271
H -3.068 -0.507 -0.899
H -1.730 -0.067 -1.992

Changing bonds at start, saddle and product (Å; atoms numbered as listed): C2-O11 1.39, 1.70, 3.61; C7-Cl8 1.81, 2.55, 4.25; C2-Cl8 3.07, 2.48, 1.77